Loss of fluoromethane, calculated (gas phase, electronic energies; products apart; closed-shell steps only; from a machine-learned potential, ±2 kJ/mol)

reaction energy in kJ/mol
COC(CF)/C(=N\N)C(C)C → CF.CO/C=C(/N=N)C(C)C: +113
CN(C)C(O)F → C/N=C/O.CF: +71
COC(C)(F)SC → CF.COC(C)=S: +63
CC(O)(CF)CCN → CC(=O)CCN.CF: +52
CN[C@@H](O)C[C@@H](C)CF → C/C=C/C(O)NC.CF: +111
COC(CF)/C(=N\N)C(C)C → CF.CO/C=C(\N=N)C(C)C: +126